Isomers, calculated energies in kcal/mol (gas phase, no zero-point energy; best shapes found; from a machine-learned potential, ±0.6 kcal/mol)

C/C=C/COP(C)Br < C/C=C(/CO)P(C)Br < C=CC(CO)P(C)Br < C[C@H]1OC[C@H]1P(C)Br
0.0, 11.5, 13.7, 20.1

CN(C=N)CSC(=O)C=O < CN1CSC(=C=O)OC1N < CN1CSC2=C(O)NC1O2
0.0, 18.7, 34.4